Calculated start, saddle point and product (electronic energies, gas phase; from a machine-learned potential, ±0.6 kcal/mol)

C=CC=C=NC#CF → FC1=[C-][N+]#CC=CC1 (ring closure (ring of 7))

Start (Å)
C 0.85 -1.22 1.57
C -0.45 -1.37 1.31
C -1.15 -0.84 0.14
C -0.56 -0.14 -0.80
N 0.04 0.38 -1.74
C 0.26 1.71 -1.87
C 0.54 2.85 -2.12
F 0.80 4.08 -2.35
H 1.29 -1.65 2.46
H 1.51 -0.67 0.91
H -1.07 -1.92 2.00
H -2.21 -1.02 0.03

Saddle point (Å), 29.8 kcal/mol above the start
C 0.80 -0.11 0.86
C -0.50 -0.56 0.96
C -1.23 -1.11 -0.15
C -0.63 -0.83 -1.30
N 0.18 -0.36 -2.10
C 0.35 1.01 -1.75
C 0.63 1.48 -0.60
F 0.86 2.60 0.02
H 1.26 0.37 1.71
H 1.46 -0.57 0.14
H -1.08 -0.31 1.84
H -2.26 -1.43 -0.08

Product (Å), 9.0 kcal/mol from the start
C 0.74 0.17 0.74
C -0.58 -0.47 0.95
C -1.22 -0.96 -0.14
C -0.54 -0.77 -1.35
N 0.07 -0.40 -2.34
C 0.36 0.94 -1.71
C 0.67 1.15 -0.43
F 1.00 2.40 -0.05
H 1.10 0.69 1.63
H 1.48 -0.60 0.48
H -1.04 -0.53 1.93
H -2.19 -1.42 -0.14

Bond lengths, start to saddle to product (Å; atoms in order): C1–C7 5.51, 2.16, 1.53


CC1(F)CNCC=N1 → CC1=NC=CNC1.F (loss of hydrogen fluoride)

Start (Å)
C -0.28 1.77 1.34
C -0.33 0.80 0.20
F -0.92 1.44 -0.89
C 1.05 0.35 -0.26
N 0.97 -0.68 -1.29
C 0.23 -1.82 -0.78
C -0.94 -1.46 0.10
N -1.22 -0.31 0.55
H 0.15 1.29 2.22
H 0.32 2.64 1.08
H -1.29 2.09 1.59
H 1.59 1.21 -0.64
H 1.59 -0.05 0.60
H 0.48 -0.29 -2.08
H 0.90 -2.46 -0.20
H -0.13 -2.43 -1.61
H -1.59 -2.28 0.40

Saddle point (Å), 53.0 kcal/mol above the start
C -0.63 1.90 0.79
C -0.16 0.52 0.62
F -0.87 0.52 -1.43
C 1.28 0.20 0.26
N 1.30 -0.83 -0.78
C 0.10 -1.67 -0.76
C -0.64 -1.65 0.45
N -0.88 -0.50 1.05
H -0.16 2.31 1.69
H -0.32 2.50 -0.06
H -1.71 1.93 0.90
H 1.81 1.08 -0.10
H 1.77 -0.17 1.16
H 1.28 -0.34 -1.67
H 0.23 -2.62 -1.26
H -0.64 -0.86 -1.32
H -1.18 -2.52 0.81

Product (Å), -4.0 kcal/mol from the start
C -0.31 2.00 0.34
C 0.02 0.54 0.26
F -3.38 0.46 0.31
C 1.46 0.11 0.28
N 1.65 -1.02 -0.61
C 0.65 -1.97 -0.60
C -0.55 -1.68 -0.05
N -0.91 -0.34 0.19
H 0.17 2.44 1.21
H 0.06 2.52 -0.54
H -1.39 2.14 0.41
H 2.12 0.92 -0.01
H 1.72 -0.19 1.30
H 2.20 -0.90 -1.44
H 0.88 -2.93 -1.04
H -2.49 0.12 0.26
H -1.32 -2.41 0.06

Changing bonds at start, saddle and product (Å; atoms numbered as listed): C2–F3 1.40, 2.17, 3.40; C6–H16 1.09, 1.23, 3.87; F3–H16 4.01, 1.40, 0.96